Computed barriers for different R in [R]CC(N)(O)CN (electronic energies, gas phase; products apart; closed-shell steps only; lowest routes found; machine-learned potential, ±0.6 kcal/mol)

R = dimethylphosphino: CP(C)CC(N)(O)CN → CP(C)C.NCC(N)=O

barrier, reaction energy (kcal/mol)
fluoromethyl: 73.0, -1.8
cyclopropyl: 80.4, -0.4
tert-butyl: 77.7, -6.9
bromo: 67.5, +0.6
4-cyanophenyl: 66.7, -0.2
dimethylphosphino: 77.4, -1.2